[1,3] hydrogen shift, calculated (gas phase, electronic energies; closed-shell steps only; ±0.6 kcal/mol)

(reaction energy, barrier; kcal/mol)
C/N=C/C(N)CF | C/N=[C-]/C([NH3+])CF | 65.4 | 66.1
CCC(=N)ONC(C)C | C/C=C(/N)ONC(C)C | 12.3 | 75.1
C=CC(=N)CCCl | C=C/C(N)=C/CCl | -0.8 | 67.0
C=C1OC=C=C(O)C1=N | C=C1OC=CC(=O)C1=N | -53.5 | 19.4